[R]C1CCC(=O)N1 ([1,3] hydrogen shift): calculated barriers for 36 substituents R (gas phase, no zero-point energy; closed-shell steps only; lowest routes found; from a machine-learned potential, ±0.6 kcal/mol)

R = acetoxy: CC(=O)OC1CCC(=O)N1 → CC(=O)OC1CC=C(O)N1

barrier, kcal/mol
COC(=O)C1CCC(=O)N1 → COC(=O)C1CC=C(O)N1: 76.2
CC(=O)CC1CCC(=O)N1 → CC(=O)CC1CC=C(O)N1: 76.8
NC(=O)C1CCC(=O)N1 → NC(=O)C1CC=C(O)N1: 77.0
NC1CCC(=O)N1 → NC1CC=C(O)N1: 77.0
C#CCC1CCC(=O)N1 → C#CCC1CC=C(O)N1: 77.3
O=C1CCC(CO)N1 → OCC1CC=C(O)N1: 77.3
C=C(C)C1CCC(=O)N1 → C=C(C)C1CC=C(O)N1: 77.3
O=C1CCC(C2CCC2)N1 → OC1=CCC(C2CCC2)N1: 77.4
O=C1CCCN1 → OC1=CCCN1: 77.5
CC1CCC(=O)N1 → CC1CC=C(O)N1: 77.6
N#CCC1CCC(=O)N1 → N#CCC1CC=C(O)N1: 77.7
O=C1CCC([SiH3])N1 → OC1=CCC([SiH3])N1: 77.7
NCC1CCC(=O)N1 → NCC1CC=C(O)N1: 77.8
O=C1CCC(S)N1 → OC1=CCC(S)N1: 77.9
O=C1CCC(CCl)N1 → OC1=CCC(CCl)N1: 78.1
CN(C)C1CCC(=O)N1 → CN(C)C1CC=C(O)N1: 78.1
CSC1CCC(=O)N1 → CSC1CC=C(O)N1: 78.2
CC#CC1CCC(=O)N1 → CC#CC1CC=C(O)N1: 78.2
C#CC1CCC(=O)N1 → C#CC1CC=C(O)N1: 78.2
N#CC1CCC(=O)N1 → N#CC1CC=C(O)N1: 78.3
O=C1CCC(CF)N1 → OC1=CCC(CF)N1: 78.3
O=C1CCC(C(F)(F)F)N1 → OC1=CCC(C(F)(F)F)N1: 78.4
CC(=O)NC1CCC(=O)N1 → CC(=O)NC1CC=C(O)N1: 78.5
COCC1CCC(=O)N1 → COCC1CC=C(O)N1: 78.6
O=C1CCC(C(F)F)N1 → OC1=CCC(C(F)F)N1: 78.7
O=C(O)CC1CCC(=O)N1 → O=C(O)CC1CC=C(O)N1: 79.0
O=C1CCC(B(O)O)N1 → OB(O)C1CC=C(O)N1: 79.0
O=C1CCC(Br)N1 → OC1=CCC(Br)N1: 79.4
O=C1CCC(C2CC2)N1 → OC1=CCC(C2CC2)N1: 79.4
O=C1CCC(O)N1 → OC1=CCC(O)N1: 79.4
COC1CCC(=O)N1 → COC1CC=C(O)N1: 79.8
O=C1CCC(OC(F)(F)F)N1 → OC1=CCC(OC(F)(F)F)N1: 80.0
O=C1CCC(CCO)N1 → OCCC1CC=C(O)N1: 80.0
CS(=O)(=O)C1CCC(=O)N1 → CS(=O)(=O)C1CC=C(O)N1: 80.2
O=C1CCC(F)N1 → OC1=CCC(F)N1: 80.5
CC(=O)OC1CCC(=O)N1 → CC(=O)OC1CC=C(O)N1: 80.7